Calculated barriers for different R in [R]C=O with nitrone (addition) (gas phase, no zero-point energy; relative to separate molecules; lowest routes found)

R = mercapto: C=[N+](C)[O-].O=CS → C=[N+]([O-])CC(O)S

barrier, reaction energy (kcal/mol)
- methylsulfonyl  14.2 ± 0.7  -26.0 ± 0.7
- difluoromethyl  15.3 ± 0.7  -25.4 ± 0.6
- carbamoyl  16.3 ± 0.7  -24.9 ± 0.6
- acetyl  17.3 ± 0.7  -22.8 ± 0.6
- H  18.6 ± 0.5  -22.9 ± 0.4
- methoxymethyl  20.6 ± 0.7  -21.8 ± 0.6
- methyl  22.6 ± 0.5  -14.9 ± 0.5
- 4-chlorophenyl  24.1 ± 0.9  -15.9 ± 0.9
- mercapto  26.7 ± 0.5  -10.0 ± 0.5